Calculated reaction path (gas phase, no zero-point energy; from a machine-learned potential, ±0.6 kcal/mol)

C=C1NC(=S)C(=O)O1 → C=C1N=C(S)C(=O)O1 ([1,3] hydrogen shift)

Reactant (Å):
C -0.058 -1.622 -1.260
C 0.104 -0.599 -0.429
N -0.729 0.495 -0.229
C -0.252 1.355 0.700
S -0.884 2.745 1.242
C 1.046 0.712 1.136
O 1.845 1.070 1.932
O 1.177 -0.454 0.405
H -0.930 -1.673 -1.890
H 0.684 -2.401 -1.300
H -1.594 0.636 -0.721

Transition state (Å), 42.6 kcal/mol above it:
C -0.049 -1.669 -1.287
C 0.123 -0.649 -0.452
N -0.701 0.453 -0.241
C -0.173 1.236 0.671
S -1.142 2.578 0.951
C 1.115 0.627 1.122
O 1.920 0.979 1.920
O 1.220 -0.532 0.380
H -0.929 -1.696 -1.907
H 0.683 -2.457 -1.340
H -1.656 1.394 -0.231

Product (Å), at 3.2 kcal/mol:
C 0.141 -1.846 -1.279
C 0.201 -0.777 -0.487
N -0.744 0.246 -0.414
C -0.297 1.070 0.469
S -1.013 2.543 1.013
C 1.007 0.609 1.035
O 1.713 1.099 1.861
O 1.257 -0.564 0.382
H -0.706 -1.954 -1.933
H 0.924 -2.585 -1.264
H -2.074 2.424 0.204

Changing bonds at start, saddle and product (Å; atoms numbered as listed): N3–H11 1.01, 1.34, 2.63; S5–H11 2.97, 1.75, 1.34


NC(=S)NC1=CNOCC1=O → N/C(S)=N\C1=CNOCC1=O ([1,3] hydrogen shift)

Reactant (Å):
N -1.532 -0.468 -2.032
C -1.905 -1.190 -0.956
S -2.986 -2.446 -1.013
N -1.319 -0.835 0.234
C -0.059 -0.215 0.398
C 0.893 -0.816 1.153
N 2.081 -0.208 1.490
O 2.491 0.766 0.553
C 1.479 1.757 0.495
C 0.177 1.168 -0.015
O -0.607 1.848 -0.655
H -1.250 0.492 -1.878
H -2.048 -0.675 -2.868
H -1.609 -1.449 0.977
H 0.732 -1.781 1.618
H 2.862 -0.840 1.591
H 1.834 2.513 -0.198
H 1.315 2.199 1.484

Transition state (Å), 33.1 kcal/mol above it:
N -1.737 -0.309 -2.118
C -1.814 -1.087 -1.032
S -2.910 -2.410 -0.818
N -1.062 -1.049 0.056
C 0.074 -0.280 0.341
C 0.945 -0.779 1.258
N 2.058 -0.102 1.706
O 2.545 0.837 0.769
C 1.506 1.768 0.536
C 0.296 1.099 -0.089
O -0.441 1.747 -0.819
H -1.311 0.602 -1.995
H -2.459 -0.415 -2.806
H -1.849 -2.145 0.377
H 0.751 -1.721 1.755
H 2.842 -0.695 1.938
H 1.906 2.507 -0.153
H 1.207 2.254 1.473

Product (Å), at 9.9 kcal/mol:
N -1.512 -0.491 -2.006
C -1.700 -1.147 -0.818
S -3.014 -2.334 -0.890
N -1.031 -1.048 0.266
C 0.090 -0.214 0.409
C 1.044 -0.650 1.278
N 2.184 0.052 1.589
O 2.562 0.972 0.585
C 1.481 1.873 0.423
C 0.235 1.157 -0.070
O -0.585 1.775 -0.735
H -1.216 0.473 -1.897
H -2.219 -0.639 -2.706
H -2.728 -2.857 0.304
H 0.902 -1.566 1.834
H 2.997 -0.515 1.772
H 1.797 2.595 -0.324
H 1.262 2.383 1.367

Bond lengths, start to saddle to product (Å; atoms in order): N4–H14 1.01, 1.39, 2.48; S3–H14 2.62, 1.62, 1.33


CC[C@H](O)[C@]1(O)CO1 → CCC(O)C(=O)CO

Reactant (Å):
C 1.678 -0.125 -1.903
C 0.761 -0.656 -0.812
C 0.173 0.459 0.028
O 1.236 1.123 0.685
C -0.825 -0.046 1.039
O -0.342 -1.101 1.777
C -2.258 0.173 0.861
O -1.470 0.977 1.779
H 2.083 -0.942 -2.499
H 1.140 0.545 -2.575
H 2.508 0.427 -1.470
H -0.061 -1.227 -1.248
H 1.304 -1.327 -0.146
H -0.364 1.162 -0.620
H 0.849 1.787 1.262
H -0.878 -1.175 2.571
H -2.633 0.708 -0.001
H -2.950 -0.505 1.343

Transition state (Å), 36.9 kcal/mol above it:
C 1.460 -0.206 -2.071
C 0.564 -0.647 -0.925
C 0.367 0.478 0.094
O 1.623 0.819 0.618
C -0.609 0.019 1.114
O -0.180 -0.287 2.287
C -2.080 0.004 0.938
O -2.282 0.810 2.045
H 1.618 -1.027 -2.768
H 1.008 0.621 -2.620
H 2.427 0.120 -1.698
H -0.414 -0.957 -1.299
H 1.006 -1.496 -0.401
H -0.110 1.329 -0.409
H 1.499 1.346 1.412
H -1.069 -0.112 2.779
H -2.360 0.454 -0.023
H -2.513 -1.009 0.995

Product (Å), at -21.6 kcal/mol:
C 1.322 -0.522 -2.120
C 0.400 -0.669 -0.920
C 0.530 0.520 0.025
O 1.861 0.661 0.449
C -0.386 0.412 1.224
O 0.057 0.540 2.349
C -1.860 0.167 1.025
O -2.565 0.290 2.226
H 1.242 -1.385 -2.779
H 1.065 0.368 -2.695
H 2.356 -0.429 -1.796
H -0.636 -0.750 -1.253
H 0.641 -1.578 -0.364
H 0.217 1.426 -0.516
H 1.828 0.775 1.408
H -1.897 0.390 2.917
H -2.242 0.877 0.285
H -1.982 -0.836 0.602

Changing bonds at start, saddle and product (Å; atoms numbered as listed): C5–O8 1.42, 2.07, 2.40; O6–H16 0.96, 1.03, 2.04; O8–H16 2.37, 1.69, 0.97